Isomers by computed energy, eV (electronic energies, gas phase; best shapes found; machine-learned potential, ±0.02 eV)

isomer,energy
CSC(C=O)NO,0.00
CSCC(O)N=O,0.39
CS[C@H]1[C@H](O)N1O,0.76